Computed reactions and their energies (electronic energies, gas phase; reactants and products apart; closed-shell steps only; machine-learned potential, ±0.6 kcal/mol)

CN[C:1]1(C(N)=O)[CH2:2][CH2:3][NH:4]1>>CN[C:1](C(N)=O)=[NH:4].[CH2:2]=[CH2:3]
broken C1-C2, C3-N4
ΔE = 2.1 kcal/mol

C[NH:1][C:2]1(C(N)=O)CC[NH:3]1>>C[NH2:1].NC(=O)[C:2]1=[N:3]CC1
broken N1-C2, N3-H4; formed N1-H4
ΔE = 21.0 kcal/mol

CNC1([C:1](N)=[O:2])CC[NH:3]1>>CN[C@]12CC[N:3]1[C@@:1]2(N)[OH:2]
broken N3-H4; formed C1-N3, O2-H4
ΔE = 38.1 kcal/mol

NC(=O)[C:3]1([NH:2][CH3:1])CC[NH:4]1>>NC(=O)[C:3](CC[NH:4][CH3:1])=[NH:2]
broken C1-N2, C3-N4; formed C1-N4
ΔE = -7.9 kcal/mol

C[NH:1][C:2]1(C(N)=O)CC[NH:3]1>>C/[N:1]=[C:2](\CC[NH2:3])C(N)=O
broken N1-H4, C2-N3; formed N3-H4
ΔE = -8.8 kcal/mol

CCC(=C=O)[C:1](C)([CH3:2])[F:3]>>CCC(=C=O)[C:1](C)=[CH2:2].[FH:3]
broken C1-F3, C2-H4; formed F3-H4
ΔE = 13.3 kcal/mol

CC(C)(F)C([CH2:1]C)=[C:2]=O>>CC(C)(F)/C(=[CH:1]\C)[CH:2]=O
broken C1-H3; formed C2-H3
ΔE = -2.3 kcal/mol

CC(C)(F)[C:3](=C=[O:4])[CH2:2][CH3:1]>>CC(C)(F)[C:3]#C[OH:4].[CH2:1]=[CH2:2]
broken C1-H5, C2-C3; formed O4-H5
ΔE = 58.8 kcal/mol

CC[C:1](=C=[O:2])[C:3](C)(F)[CH3:4]>>CC[C:1]#C[OH:2].C[C:3](F)=[CH2:4]
broken C1-C3, C4-H5; formed O2-H5
ΔE = 56.3 kcal/mol

CC[C:1](C(C)(F)[CH3:3])=[C:2]=O>>CC[C@H:1]1[C@](C)(F)[CH2:3][C:2]1=O
broken C3-H4; formed C1-H4, C2-C3
ΔE = -1.5 kcal/mol

CC(C)(F)[C:3](=C=O)[CH2:2][CH3:1]>>CC(C)(F)[CH:3]=C=O.[CH2:1]=[CH2:2]
broken C1-H4, C2-C3; formed C3-H4
ΔE = 26.2 kcal/mol

CC1=C(N(C)O)[CH2:1][CH:2]=N1>>CC1=N[CH2:2][CH:1]=C1N(C)O
broken C1-H3; formed C2-H3
ΔE = -4.9 kcal/mol

CN(C1=[C:1](C)N=CC1)[OH:2]>>C/[N+](=C1\CC=N[CH:1]1C)[O-:2]
broken O2-H3; formed C1-H3
ΔE = -2.5 kcal/mol

CC1=[C:1](N(O)[CH3:2])C[CH:3]=N1>>CC1=N[CH2:3]C[C:1]12N(O)[CH2:2]2
broken C2-H4; formed C1-C2, C3-H4
ΔE = 5.6 kcal/mol

CC1=[C:1](N(C)[OH:2])C[CH:3]=N1>>CC1=N[CH2:3]C[C:1]12N(C)[O:2]2
broken O2-H4; formed C1-O2, C3-H4
ΔE = 2.9 kcal/mol

COC(C)C[C:1](=[NH:2])[C:3]#[N:4]>>COC(C)C[C:1]#[N:2].[C-:3]#[NH+:4]
broken C1-C3, N2-H5; formed N4-H5
ΔE = 22.9 kcal/mol

C[O:1][CH:2](CC(=N)C#N)[CH3:3]>>C[OH:1].N#CC(=N)C[CH:2]=[CH2:3]
broken O1-C2, C3-H4; formed O1-H4
ΔE = 20.3 kcal/mol

CO[CH:1](C)[CH2:2][C:3](=N)C#[N:4]>>CO[C:1](C)=[CH2:2].N=[C:3]=C=[NH:4]
broken C1-H5, C2-C3; formed N4-H5
ΔE = 64.8 kcal/mol

CO[CH:1](C)[CH2:2][C:3](=N)C#N>>CO[C:1](C)=[CH2:2].N#C[CH:3]=N
broken C1-H4, C2-C3; formed C3-H4
ΔE = 23.9 kcal/mol

C[CH:3]([O:2][CH3:1])[CH2:4]C(C#N)=[NH:5]>>C[CH:3]=[O:2].N#CC(=[CH2:4])[NH:5][CH3:1]
broken C1-O2, C3-C4; formed C1-N5
ΔE = 12.4 kcal/mol

COC(C)[CH2:1][C:2](C#N)=[NH:3]>>COC(C)[CH3:1].N#C[C:2]#[N:3]
broken C1-C2, N3-H4; formed C1-H4
ΔE = 16.9 kcal/mol

C[C:1](C)([OH:2])[N:3](S)CCN>>C[C:1](C)=[O:2].NCC[NH:3]S
broken C1-N3, O2-H4; formed N3-H4
ΔE = 10.0 kcal/mol

CC(C)(O)N(S)[CH2:1][CH2:2][NH2:3]>>CC(C)(O)N(S)[CH:1]=[CH2:2].[NH3:3]
broken C1-H4, C2-N3; formed N3-H4
ΔE = 12.2 kcal/mol

C[C:2](N(S)CCN)([CH3:1])[OH:3]>>C[C:2](N(S)CCN)=[O:3].[CH4:1]
broken C1-C2, O3-H4; formed C1-H4
ΔE = -4.5 kcal/mol

CCC(C=[CH2:3])=[S:4].C[c:1]1nccn1[OH:2]>>CC/C(=C/[CH2:3][C:1]1(C)N=CC=[N+]1[O-:2])[SH:4]
broken O2-H5; formed C1-C3, H5-S4
ΔE = -15.3 kcal/mol

C=C[C:2](CC)=[S:3].Cc1nccn1[OH:1]>>C=C[C:2](CC)([O:1]n1ccnc1C)[SH:3]
broken O1-H4; formed O1-C2, H4-S3
ΔE = -10.8 kcal/mol

CCC(=S)[CH:3]=[CH2:2].Cc1nccn1[OH:1]>>CCC(=S)[CH2:3][CH2:2][O:1]n1ccnc1C
broken O1-H4; formed O1-C2, H4-C3
ΔE = -15.9 kcal/mol

C1CN2CN2S[C:2]([OH:1])([Cl:3])C1>>C1CN2CN2S[C:2](=[O:1])C1.[ClH:3]
broken O1-H4, C2-Cl3; formed Cl3-H4
ΔE = 2.4 kcal/mol

Cl[C:2]1([OH:1])CCCN2CN2[S:3]1>>Cl[C:2](CCCN1CN1[SH:3])=[O:1]
broken O1-H4, C2-S3; formed S3-H4
ΔE = -3.3 kcal/mol

C=CC(F)=[C:2]=C(N)C=[CH2:1]>>C=C/C(F)=[C:2]1\C(N)=C[CH2:1]1
formed C1-C2
ΔE = -8.1 kcal/mol

C=CC(N)=[C:1]=C(F)C=[CH2:2]>>C=C/C(N)=[C:1]1\C(F)=C[CH2:2]1
formed C1-C2
ΔE = -7.3 kcal/mol

C=CC(N)=[C:1]=C(F)C=[CH2:2]>>C=C/C(N)=[C:1]1/C(F)=C[CH2:2]1
formed C1-C2
ΔE = -7.7 kcal/mol

C=CC(=C=C(F)C=[CH2:2])[NH2:1]>>C=CC1=[C-]C(F)=C[CH2:2][NH2+:1]1
formed N1-C2
ΔE = 33.3 kcal/mol